Computed reactions, easiest found (electronic energies, gas phase; products apart; ±0.6 kcal/mol)

# CSN=C=C=C(C)N
  C/C(N)=C\C#N.C=S   barrier 23.3 kcal/mol, ΔE = -19.0 kcal/mol
  CSN=C=CC(C)=N   barrier 44.1 kcal/mol, ΔE = -12.1 kcal/mol
  CSNC#CC(C)=N   barrier 47.1 kcal/mol, ΔE = +4.6 kcal/mol
  C=C(N)C#CNSC   barrier 65.5 kcal/mol, ΔE = +10.5 kcal/mol
  C.CSN=C=C=C=N   barrier 101.2 kcal/mol, ΔE = +21.6 kcal/mol